Isomers by computed energy, kJ/mol (gas phase, no zero-point energy; best shapes found)

C=C1N=C(C#N)OC1C  0
C=CC(=C)/N=C(\O)C#N  53 ± 3
CC1C/C1=N/C(=O)C#N  119 ± 3
CC1C=C1NC(=O)C#N  145 ± 3
CC1=C(/N=C(\O)C#N)C1  186 ± 3
CO/C(C#N)=N\C1=CC1  268 ± 3

COC(=O)C(=N)CS(C)=O  0
COC(=O)/C([NH-])=C/[S+](C)O  105 ± 3
[CH2-][S+](O)CC(=N)C(=O)OC  133 ± 3
[CH2-][S+]1CC(=N)C(O)(OC)O1  144 ± 3
COC1(O)O[S+](C)C=C1[NH-]  152 ± 3

N/C(=C\C(=O)O)CC(F)F  0
N=C(CC(=O)O)CC(F)F  40 ± 3
OC1(O)C/C(=C/C(F)F)N1  164 ± 3

N=C(F)CCl  0
N=C(Cl)CF  24 ± 1
N/C(Cl)=C/F  66 ± 1
FC1(Cl)CN1  105 ± 1
FC/C=N\Cl  133 ± 1

C/C(CF)=C(\C)N=C=S  0
C=C(C)/C(C)=N\C(F)=S  45 ± 3
C=C(C)C1(C)N=C(F)S1  55 ± 3
CC1=CC1(C)/N=C(/F)S  190 ± 3

CC(=N)C(N)=O  0
CC(=N)C(=N)O  43 ± 2
CC(=[NH2+])C(=N)[O-]  114 ± 2
C=C([NH-])C(=[NH2+])O  205 ± 2